Lowest calculated barriers found (gas phase, no zero-point energy; reactants and products apart; closed-shell steps only)

**CN1[C@@H](CN)CC[C@]1(C)N**

| product | barrier (kcal/mol) | reaction energy (kcal/mol) |
|---|---|---|
| C=C1CCC(CN)N1C.N | 63.4 ± 0.7 | +13.2 ± 0.7 |
| C=C(N)CCC(CN)NC | 67.3 ± 0.7 | +13.8 ± 0.7 |
| CNC(C)(N)CC/C=C\N | 69.5 ± 0.7 | +11.2 ± 0.7 |
| C=NC(C)(N)CCCCN | 87.6 ± 2.1 | +12.4 ± 0.7 |
| CCC(CN)N(C)C(C)=N | 100.9 ± 0.7 | +6.0 ± 0.7 |


**CC1(N)NCCC1=O**

| product | barrier (kcal/mol) | reaction energy (kcal/mol) |
|---|---|---|
| CC(=N)C(=O)CCN | 54.6 ± 0.6 | +8.8 ± 0.6 |
| CC1=NCCC1=O.N | 59.2 ± 0.6 | +6.7 ± 0.6 |
| C[C@@]12NCC[C@]1(O)N2 | 60.8 ± 0.6 | +20.9 ± 0.6 |
| C=NC(C)(N)C(=C)O | 62.6 ± 0.6 | +23.0 ± 0.6 |
| [CH2-]C1([NH3+])NCCC1=O | 69.5 ± 0.6 | +62.8 ± 0.6 |
| CC(=N)NCC[C]O | 79.4 ± 0.6 | +59.2 ± 0.6 |
| C[C@@]1(N)NC[C@H]1C=O | 79.8 ± 0.6 | +22.4 ± 0.6 |


**C=C(CO)C1(F)CO1**

| product | barrier (kcal/mol) | reaction energy (kcal/mol) |
|---|---|---|
| C=C(CO)C(F)C=O | 53.7 ± 2.1 | -13.6 ± 0.6 |
| OCC1=C(F)OCC1 | 57.8 ± 0.6 | -18.6 ± 0.6 |
| C=C(CO)C(=O)CF | 61.8 ± 0.6 | -18.5 ± 0.6 |
| C/C(CO)=C(/F)C=O | 71.5 ± 2.1 | -16.7 ± 0.6 |
| C[C@@]1([C@@]2(F)CO2)CO1 | 72.5 ± 0.6 | +7.6 ± 0.6 |
| C[C@@]1([C@]2(F)CO2)CO1 | 72.5 ± 0.6 | +7.4 ± 0.6 |
| C=CC1(F)CO1.C=O | 93.8 ± 0.6 | +20.7 ± 0.6 |


**CB1CCC(C)C1=C=C=O**

| product | barrier (kcal/mol) | reaction energy (kcal/mol) |
|---|---|---|
| C=CCCB(C)C#CC=O | 48.7 ± 0.7 | +13.4 ± 0.7 |
| CC1CCB2CC(O)=C=C21 | 97.6 ± 0.7 | +32.5 ± 0.7 |


**C=NOC[C@@H](S)[C@]1(Cl)CN1**

| product | barrier (kcal/mol) | reaction energy (kcal/mol) |
|---|---|---|
| C=NOCC(S)C1=NC1.Cl | 38.4 ± 0.7 | +24.5 ± 0.7 |
| Cl[C@@]1([C@H]2CONCS2)CN1 | 45.6 ± 0.7 | -6.5 ± 0.7 |
| C#N.OC[C@@H](S)[C@]1(Cl)CN1 | 58.8 ± 0.7 | -23.8 ± 0.7 |
| C=NOC/C(S)=C(\Cl)CN | 66.8 ± 0.7 | -11.0 ± 0.7 |


**CCN1C(=O)COC1C**

| product | barrier (kcal/mol) | reaction energy (kcal/mol) |
|---|---|---|
| C=C.CC1N=C(O)CO1 | 62.1 ± 0.7 | +33.4 ± 0.6 |
| C=CN(CC)C(=O)CO | 70.6 ± 0.6 | +11.5 ± 0.6 |
| C=COC/C(O)=N/CC | 79.2 ± 0.6 | +30.9 ± 0.6 |
| CC/N=C(\C)OCC=O | 83.4 ± 0.7 | +22.2 ± 0.6 |
| C=C.CC1NC(=O)CO1 | 86.7 ± 0.6 | +24.9 ± 0.6 |
| C=C(O)N(CC)C(C)=O | 104.2 ± 0.7 | +8.4 ± 0.6 |


**N/C(Br)=N\C(=O)[SiH](O)Br**

| product | barrier (kcal/mol) | reaction energy (kcal/mol) |
|---|---|---|
| N=C(Br)/N=C(\O)[SiH](O)Br | 7.7 ± 0.6 | +4.7 ± 0.6 |
| N/C(Br)=N/[SiH](O)Br.[C-]#[O+] | 29.5 ± 0.6 | -14.9 ± 0.6 |
| N/C(Br)=N\C(O)=[Si](/O)Br | 61.1 ± 0.7 | +41.9 ± 0.7 |


**C=C(S)P(C)O.CBC1(C)CC1**

| product | barrier (kcal/mol) | reaction energy (kcal/mol) |
|---|---|---|
| CB(C1(C)CC1)C(C)(S)P(C)O | 10.1 ± 0.8 | -31.4 ± 0.8 |
| CCC1(P(C)O)[SH+][BH-]1C1(C)CC1 | 24.4 ± 0.9 | -24.2 ± 0.9 |
| C=C(SCCC(C)BC)P(C)O | 61.3 ± 0.9 | -19.6 ± 0.8 |


**NC1=C(C#CCl)SC1**

| product | barrier (kcal/mol) | reaction energy (kcal/mol) |
|---|---|---|
| C=C(N)C(=S)C#CCl | 28.2 ± 2.1 | -3.7 ± 0.6 |
| N=C1CSC1=C=CCl | 40.0 ± 0.6 | -7.0 ± 0.6 |


**CC(S)ON=S.CNCOC=S**

| product | barrier (kcal/mol) | reaction energy (kcal/mol) |
|---|---|---|
| CC(S)ONSN(C)COC=S | 31.8 ± 0.9 | -16.9 ± 0.8 |


**CN=C=C[C@@H]1[C@@H](C)N1C**

| product | barrier (kcal/mol) | reaction energy (kcal/mol) |
|---|---|---|
| C=NC(C)/C=C\C=N\C | 28.3 ± 0.6 | -21.9 ± 0.6 |
| C\N=C(C)/C=C\C=N\C | 41.6 ± 2.1 | -26.6 ± 0.6 |
| CN=C=C=CC(C)NC | 58.6 ± 0.6 | +4.1 ± 0.6 |


**C[C@@H]1CCC[C@](C)(CO)C1**

| product | barrier (kcal/mol) | reaction energy (kcal/mol) |
|---|---|---|
| C.CC1(CO)CC=CCC1 | 99.0 ± 2.0 | +19.9 ± 0.4 |